Computed activation energies (electronic energies, gas phase; relative to separate molecules; closed-shell steps only; from a machine-learned potential)

reaction, barrier (kcal/mol)
N#CSSCO.S=CC1CN=N1 >> N=C(SSCO)N1CC(C=S)=N1  29 ± 1
N#CSSCO.S=CC1CN=N1 >> OCSS/C=N/S/C=C1\CN=N1  33 ± 1
N#CSSCO.S=CC1CN=N1 >> N=C(SSCO)N1N=CC1C=S  39 ± 1
CC(N=O)C1=CCCC1=N >> C/C=C1/C(=N)CCC1N=O  28 ± 2
CC(N=O)C1=CCCC1=N >> C/C(=[NH+]\[O-])C1=CCCC1=N  37 ± 1
CC(N=O)C1=CCCC1=N >> C/C(=[NH+]/[O-])C1=CCCC1=N  46 ± 1
CC(N=O)C1=CCCC1=N >> CC(N=O)C1=C(N)CC=C1  90 ± 1
CC(N=O)C1=CCCC1=N >> CC/C=C(\C#N)C(C)N=O  98 ± 1
CNP(C)S.CS[Si](C)(O)P >> C.CNP(S)O[Si](C)(P)SC  60 ± 1
CNP(C)S.CS[Si](C)(O)P >> CS[Si](C)(O)PN(C)P(C)S.[H][H]  77 ± 1
C[C@]1(P)C=C(N)C[C@@H]1F >> CC1=CC(N)=CC1F.P  53 ± 1
C[C@]1(P)C=C(N)C[C@@H]1F >> C[C@]12P[C@H]1[C@H](N)C[C@@H]2F  61 ± 1
C[C@]1(P)C=C(N)C[C@@H]1F >> C[C@]1(P)CC(=N)C[C@@H]1F  72 ± 1
CN/C(N)=C/P >> C[N-]/C([NH3+])=C/P  50 ± 1
CN/C(N)=C/P >> C[NH2+]/C([NH-])=C/P  51 ± 1
CN/C(N)=C/P >> C/N=C(\N)CP  54 ± 1
CN/C(N)=C/P >> CNC(=N)CP  55 ± 1
CN/C(N)=C/P >> C/N=C(/N)C=P.[H][H]  76 ± 1
OC1=C2OPCSC12 >> O=C1PCSC=C1O  38 ± 1
OC1=C2OPCSC12 >> O=C1C=C1OPCS  41 ± 1
OC1=C2OPCSC12 >> O=C1[C@H](O)[C@H]1SC=P  52 ± 1
OC1=C2OPCSC12 >> OC1=CC1OPC=S  52 ± 1
OC1=C2OPCSC12 >> OC1C=C1OPC=S  55 ± 1
OC1=C2OPCSC12 >> O=C=C1CSCPO1  59 ± 1
CCN(O)C#CNO >> CCN(O)[C]C#N.O  25 ± 1
CCN(O)C#CNO >> CCN=C=C=NO.O  26 ± 1
CCN(O)C#CNO >> CCN=C=C(O)NO  35 ± 1
CCN(O)C#CNO >> C=C.ON=C=CNO  46 ± 1
COCC(C)([O-])OC >> COC1(C)CO1.C[O-]  38 ± 1
COCC(C)([O-])OC >> CO[CH-]C(C)(O)OC  44 ± 1
COCC(C)([O-])OC >> [CH2-]C(O)(COC)OC  47 ± 1
COCC(C)([O-])OC >> COC(C)(C[O-])OC  56 ± 1
C/C=C(/C)NP.N=C=C(O)ON >> C/C(=N\P)[C@H](C)[C@@](O)(C=N)ON  32 ± 1
C/C=C(/C)NP.N=C=C(O)ON >> C=C/C(C)=[NH+]/P.[NH-]/C=C(\O)ON  35 ± 2
CCC#COC(F)(OC)OC >> CCC(=C=O)C(F)(OC)OC  50 ± 1
CCC#COC(F)(OC)OC >> CCC#CF.COC(=O)OC  62 ± 1
CCC#COC(F)(OC)OC >> CCC(C)=C=O.COC(=O)F  67 ± 1
CCC#COC(F)(OC)OC >> CC[C@H]1[C]O[C@](F)(OC)OC1  69 ± 1
CCC#COC(F)(OC)OC >> CCC#COC.COC(=O)F  74 ± 1
C=CNCNO.SP1C=CCC1 >> ONC/N=C/CC1CCCP1S  32 ± 1
C=CNCNO.SP1C=CCC1 >> C[C@H](NCNO)[C@@H]1C=CCP1S  37 ± 1
C=CNCNO.SP1C=CCC1 >> C=CNCN(O)C1CCP(S)C1  46 ± 1
C=CNCNO.SP1C=CCC1 >> C=CN(CNO)C1CCCP1S  64 ± 1
C=CNCNO.SP1C=CCC1 >> C=CNCN(O)C1CCCP1S  78 ± 1
CCNOC(CC)OC(C)C >> CC=N.CCC(O)OC(C)C  61 ± 1
CCNOC(CC)OC(C)C >> CCC(OCNC)OC(C)C  86 ± 1
CCNOC(CC)OC(C)C >> CCC.CCNOC(=O)CC  89 ± 2